Isomers, calculated energies in kcal/mol (gas phase, no zero-point energy; best shapes found; from a machine-learned potential)

Fc1ccc(C2=CC2)cc1  0.0
FC1=CCC(=C2C=C2)C=C1  38.0 ± 0.7
FC1=C[C@H]2C3=C2[C@H]2[C@@H](C3)[C@@H]12  51.5 ± 0.7

N=C([O-])CF  0.0
N/C([O-])=C/F  20.4 ± 0.3
[NH-]/C(O)=C/F  34.7 ± 0.3

C[C@]12CC[C@](C)(C1)/C(=C/N)O2  0.0
C=C1CC(C)(CC)O/C1=C\N  11.3 ± 0.8
C=C(CC)CC(=C)C(=O)CN  19.7 ± 0.8

C[SiH2]C1=C(C)COC1(C)F  0.0
C[SiH2]C1=C(F)C[C@H](O)[C@@H]1C  6.8 ± 0.7
C[SiH2]C(=C(/C)F)/C(C)=C/O  18.2 ± 0.7
C=C(F)/C([SiH2]C)=C(/C)CO  27.1 ± 0.7
C[SiH2]/C(=C(/C)F)C1(C)CO1  31.0 ± 0.7
C[SiH2][C@]1(/C(C)=C/O)C[C@@H]1F  32.3 ± 0.7

CN1CCOC1COC(=O)Br  0.0
O=C(Br)CN1CCOC1CO  2.4 ± 0.8
C=CN(CC(=O)Br)C(O)CO  4.9 ± 0.8
OC[C@H]1O[C@@H]2CN1C[C@]2(O)Br  6.5 ± 0.8
O=C(Br)CN(/C=C/O)CCO  14.9 ± 0.8
O=C(Br)C[NH+]1CCOC1[CH-]O  76.8 ± 0.8

CCC1=CC=CC1Cl  0.0
CC/C=C1\CC=C1Cl  25.0 ± 0.6
CCC#CC/C=C/Cl  31.8 ± 0.6
CC=C=C1CC1CCl  46.4 ± 0.6

CNC(OC)C(=O)CO  0.0
CNC(OC)/C(O)=C\O  7.7 ± 0.6
CN/C(OC)=C(\O)CO  9.7 ± 0.6
CN[C@H](OC)[C@]1(O)CO1  16.7 ± 0.6
CO[C@H]1N(C)[C@]1(O)CO  19.7 ± 0.6

CC1CCNC1=N  0.0
CC1CCN=CN1  5.9 ± 0.5
CC1CCNC=N1  6.2 ± 0.5
CC1(N)C=NCC1  11.1 ± 0.5
C/C(C=N)=C/CN  25.1 ± 0.5
C[C@]12CCN[C@H]1N2  28.7 ± 0.5
CC1(CCN)C=N1  49.7 ± 0.5

CC/C(CN)=N/C(=N)N  0.0
CCC1=NC(N)NNC1  23.7 ± 0.6
CCC(=N)CNNC=N  30.9 ± 0.6
CC/C(CNN)=N/C=N  36.7 ± 0.6
CCC1=CN[NH2+]C(N)[N-]1  60.6 ± 0.6
CCC1=NC(N)N[NH2+][CH-]1  62.9 ± 0.6
CCC1=NC([NH3+])[N-]NC1  73.5 ± 0.6

CC1CSC[Si](C)(C)O1  0.0
C[Si](C)(C)OC1CSC1  16.8 ± 0.6
C[Si](C)(C)CSCC=O  35.2 ± 0.6
C[Si](C)(C)CS/C=C/O  44.0 ± 0.6